Addition: 25 computed examples (gas phase, no zero-point energy; relative to separate molecules; closed-shell steps only; machine-learned potential)

(barrier, reaction energy; kcal/mol)
- C=COC.O=CO → COC(C)OC=O: 22.9 ± 0.3, -19.3 ± 0.3
- C=CCl.[N-]=[N+]=N → CC(Cl)N=[N+]=[N-]: 27.4 ± 0.4, -22.6 ± 0.4
- Br.C=CCc1ccccc1 → CC(Br)Cc1ccccc1: 28.9 ± 0.7, -24.2 ± 0.7
- Br.C=Cc1ccc(C(F)(F)F)cc1 → CC(Br)c1ccc(C(F)(F)F)cc1: 30.0 ± 0.9, -20.1 ± 0.9
- C#CCC=C.C=[N+](C)[O-] → C#C/C=C/C[N+](C)(C)[O-]: 32.9 ± 2.1, -5.7 ± 0.6
- C=C1C(=O)C1C.CN(C=O)C=O → CC1=C(CC(O)N(C)C=O)C1=O: 34.0 ± 0.9, -22.4 ± 0.8
- Br.C=CC1CC1 → BrCCC1CC1: 36.9 ± 0.4, -20.4 ± 0.5
- C#N.C=CS(C)=O → C[S+](O)[CH-]CC#N: 37.1 ± 0.5, -3.4 ± 0.5
- Br.C=Cc1ccc(C(F)(F)F)cc1 → C=C[C@]1(Br)C=C[C@H](C(F)(F)F)C=C1: 37.9 ± 1.0, 15.2 ± 0.9
- C=CCCO.C=CO → CC(O)C/C=C/CO: 39.5 ± 0.3, -24.6 ± 0.3
- C=Cc1ccc(N)cc1.CS → C=C[C@H]1C=C[C@](N)(SC)C=C1: 45.2 ± 0.8, 18.8 ± 0.8
- C=CC(N)=O.F → CC(F)C(N)=O: 45.3 ± 0.4, -16.1 ± 0.4
- C=C/C=C/OC.C=CB(O)O → C=CB(O)OC(/C=C\C)OC: 46.8 ± 0.8, -12.5 ± 0.8
- C=CC(N)=O.C=CN(C)C → C=C(C/C=C(/N)O)N(C)C: 48.9 ± 0.7, -3.7 ± 0.7
- C=CCl.P → PCCCl: 49.4 ± 0.3, -27.3 ± 0.3
- C=CC#CC.F → CC#CCCF: 51.1 ± 0.4, -11.2 ± 0.4
- BO.C=C → BOCC: 53.3 ± 0.3, -16.8 ± 0.3
- C/C(N)=C/C=N.C[C@@H]1CS[C@H]1Br → C[C@@](N)(/C=C\N)C[C@@H]1CS[C@H]1Br: 54.2 ± 0.8, -7.0 ± 0.8
- C#N.C=CS(C)(=O)=O → C=CS(=C)(=O)OC=N: 55.4 ± 0.6, 39.6 ± 0.6
- C#CCC=C.CCO → C#CCCCOCC: 55.5 ± 0.3, -16.6 ± 0.3
- C=C.O=P(O)(O)O → C=CP(O)(O)(O)O: 59.7 ± 0.5, 23.8 ± 0.5
- C=Cc1ccc(C(F)(F)F)cc1.S → FC(F)(F)C1=CC/C(=C/CS)C=C1: 61.0 ± 0.9, 11.1 ± 0.9
- CC(N)C=O.SC1CC=CC1 → C[C@@H](N)[C@H](O)[C@H]1C=CC[C@H]1S: 72.9 ± 0.8, -15.8 ± 0.8
- C=Cc1ccc(C)cc1.CO → C=CC1=CCC(C)=CC1CO: 74.0 ± 0.5, 5.7 ± 0.5
- C=CC1CC1.CN(C)C → CC(CN(C)C)C1CC1: 87.0 ± 0.6, -23.4 ± 0.6